Calculated reaction energies (gas phase, no zero-point energy; reactants and products apart; closed-shell steps only; ±0.5 kcal/mol)

reaction, reaction energy (kcal/mol)
CC(S)O[SiH3].SCSCBr>>C[C@@H](S)O[SiH2][C@H](S)SCBr.[H][H],5.3
BC(N)=C=C/C(=C/C)C(C)=S>>B/C(N)=C1\C=C(C(C)=S)C1C,-13.8
BC(N)=C=C/C(=C/C)C(C)=S>>BC(N)=C=C/C(C=C)=C(\C)S,2.8
BC(N)=C=C/C(=C/C)C(C)=S>>BNC#CC/C(=C/C)C(C)=S,-18.9
CN(P)/N=C/Cl>>C[NH+](P)/N=[C-]/Cl,44.5
CN(P)/N=C/Cl>>C[N+](=P)[N-]CCl,14.0
C=CC(F)N=C=O>>C=C/C=N/C(=O)F,-0.7
C=CC(F)N=C=O>>N#COC/C=C/F,28.2
C=CC(F)N=C=O>>N#COC/C=C\F,28.5
C=CC(F)N=C=O>>O=C1C[C@@H]2[C@H](F)N12,30.7
C=CC(F)N=C=O>>O=C1CC(F)C=N1,-3.9
C=CC(F)N=C=O>>O=C1CCC(F)=N1,-15.4
C=CC(F)N=C=O>>C=C=CN=C=O.F,26.9
C=CC(F)N=C=O>>C=C=CF.N#CO,59.9
C=CC(F)N=C=O>>O=C1[C@@H]2CN1[C@@H]2F,49.2
C=CC(F)N=C=O>>OC1=NC(F)C=C1,-1.5
C=CC(F)N=C=O>>C=C/C(F)=N\[C]O,49.6
C=CC(F)N=C=O>>C=CC(=N)F.[C-]#[O+],7.3
CC/N=C1\CCN1C>>C=C.CCN=C=NC,21.2
CC/N=C1\CCN1C>>CCNC1=CCN1C,16.2
C=C(C)/N=C1\C=NN1>>CC(C)=NC(=N)C#N,-50.2
C=C(C)/N=C1\C=NN1>>C=C(C)N=C=CN=N,3.8
C=C(C)/N=C1\C=NN1>>C=C(C)NC1=CN=N1,18.0